Computed activation energies (gas phase, electronic energies; relative to separate molecules; closed-shell steps only; machine-learned potential)

**C=C(C)C1(C)CNC1**

| product | barrier (kcal/mol) | kind |
|---|---|---|
| CC1=C(C)CNCC1 | 57.1 ± 2.1 | [1,3] shift of a group |
| C=C(C)[C-]1C[NH+](C)C1 | 97.4 ± 0.7 |  |
| CC12CN(C1)C2(C)C | 98.7 ± 0.7 |  |
| C=C(C)C1(C)CN1C | 105.0 ± 2.1 |  |

**C=C(C)CC(=S)OCNC(C)=O**

| product | barrier (kcal/mol) | kind |
|---|---|---|
| C=C(C)CC=S.CC(=O)NC=O | 65.4 ± 0.8 |  |
| CC(=O)N1COC(=S)CC(C)C1 | 89.6 ± 0.9 |  |
| C.C=C(C)CC(=S)OCN=C=O | 98.2 ± 0.8 | loss of methane |
| C=C(C)CC(=S)OC=N.C[C]O | 98.5 ± 0.8 |  |
| CC(=O)N[C@@H]1C[C@H](C)CC(=S)O1 | 114.8 ± 0.8 |  |
| C.C#CCC(=S)OCNC(C)=O | 122.1 ± 0.9 | loss of methane |

**C#CCC(=S)OCOc1ccccc1**

| product | barrier (kcal/mol) | kind |
|---|---|---|
| c1ccc(OCOc2cccs2)cc1 | 52.0 ± 1.0 |  |
| C1=CSC(OCOc2ccccc2)C=1 | 61.3 ± 1.0 |  |
| C#C/C=C(\S)OCOc1ccccc1 | 61.4 ± 1.0 | [1,3] hydrogen shift |
| C#CCC=S.O=COc1ccccc1 | 64.1 ± 1.0 |  |
| C#CC=C=S.OCOc1ccccc1 | 70.5 ± 1.0 |  |

**OC[SiH3]**

| product | barrier (kcal/mol) | kind |
|---|---|---|
| C[SiH2]O | 60.3 ± 0.2 |  |
| C1O[SiH2]1.[H][H] | 62.9 ± 0.2 | loss of hydrogen |
| C=[SiH2].O | 65.5 ± 0.2 | loss of water |
| OC=[SiH2].[H][H] | 84.0 ± 0.2 | loss of hydrogen |
| O=C[SiH3].[H][H] | 94.9 ± 0.2 | loss of hydrogen |

**COCC(=S)OCC(N)=O**

| product | barrier (kcal/mol) | kind |
|---|---|---|
| CO/C=C1/OCC(N)(O)S1 | 49.2 ± 0.7 |  |
| COCC(=S)OCC(=N)O | 49.8 ± 0.7 | [1,3] hydrogen shift |
| COCC(=O)SCC(N)=O | 51.6 ± 0.7 | [1,3] shift of a group |
| COCC1(S)OC=C(N)O1 | 53.7 ± 0.8 |  |
| COCC1(S)OCC(=N)O1 | 54.2 ± 0.7 |  |
| C=C(S)OCC(N)=O.C=O | 56.8 ± 0.7 | loss of formaldehyde |
| COCC(=S)NC(=O)CO | 71.0 ± 0.7 |  |
| COCC1OCC(=N)OS1 | 87.5 ± 0.7 |  |
| COCC(=S)OC.N=C=O | 90.0 ± 0.7 | loss of isocyanic acid |

**CCB1[C@@H](S)CC[C@]1(C)NC**

| product | barrier (kcal/mol) | kind |
|---|---|---|
| CC[BH-]1C/C(=[NH+]/C)CCC1S | 28.1 ± 0.8 |  |

**C=[N+](C)[O-].CC(=O)CCO**

| product | barrier (kcal/mol) | kind |
|---|---|---|
| CN1COCCC(C)(O)O1 | 20.9 ± 0.7 |  |
| CC(=O)CCOCN(C)O | 21.4 ± 0.7 | addition |
| C=C(C)OCN(C)O.C=O | 39.5 ± 0.7 |  |

**CC(=O)OCO.Oc1ccccc1**

| product | barrier (kcal/mol) | kind |
|---|---|---|
| C[C@@](O)(OCO)[C@@H]1C=CC=CC1=O | 37.1 ± 0.6 | addition |
| CC(=O)OC(O)C1(O)C=CCC=C1 | 72.9 ± 0.7 | addition |

**C=P.CO**

| product | barrier (kcal/mol) | kind |
|---|---|---|
| COPC | 25.3 ± 0.3 | addition |
| COCP | 36.0 ± 0.3 | addition |
| C=POC.[H][H] | 52.2 ± 0.3 |  |
| OCCP | 54.5 ± 0.3 | addition |
| CCPO | 55.0 ± 2.0 |  |

**Cl.OCC(F)F**

| product | barrier (kcal/mol) | kind |
|---|---|---|
| F.OCC(F)Cl | 50.1 ± 0.4 |  |
| FC(F)CCl.O | 61.3 ± 0.4 |  |
| C=C(F)F.Cl.O | 75.6 ± 0.4 | loss of water |

**CC1=C=NOCC1O**

| product | barrier (kcal/mol) | kind |
|---|---|---|
| C/C(C#N)=C/O.C=O | 1.5 ± 0.6 | retro-[4+2] cycloaddition |
| C/C(C#N)=C\O.C=O | 1.8 ± 0.6 | retro-[4+2] cycloaddition |

**COC(=O)CO.c1cc[nH]c1**

| product | barrier (kcal/mol) | kind |
|---|---|---|
| COC(O)(CO)n1cccc1 | 50.3 ± 0.8 | addition |
| CO[C@@](O)(CO)[C@H]1C=CN=C1 | 51.0 ± 0.8 | addition |
| CO[C@@](O)(CO)[C@@H]1C=CN=C1 | 51.5 ± 0.8 | addition |
| COC(=O)[C@@H](O)[C@@H]1C=CCN1 | 55.6 ± 0.8 | addition |